C=C/C=C/OC with 7 partners: lowest computed barriers found (gas phase, electronic energies; relative to separate molecules)

| partner | products | barrier (kJ/mol) | reaction energy (kJ/mol) |
|---|---|---|---|
| dimethylborane | C=CCC(OC)B(C)C | 49 ± 3 | -95 ± 3 |
| ammonia | C/C=C\C(N)OC | 174 ± 2 | -52 ± 2 |
| formic acid | CO[C@H]1C=CC[C@H](O)O1 | 133 ± 2 | -53 ± 2 |
| hydrogen fluoride | C/C=C\C(F)OC | 153 ± 2 | -56 ± 2 |
| water | C/C=C\C(O)OC | 209 ± 1 | -53 ± 1 |
| 1-methoxybutadiene | CO/C=C/[C@H]1CC=C[C@H](OC)C1 | 120 ± 2 | -144 ± 2 |
| methanethiol | C/C=C/C(OC)SC | 177 ± 9 | -74 ± 2 |